[1,5] shift of a group: 12 computed examples (gas phase, electronic energies; closed-shell steps only; machine-learned potential)

(reaction energy; kcal/mol)
CC1=CN=CCC1Br>>CC1=CCC(Br)N=C1  1.2 ± 0.6
CCCc1ccn(F)c1>>CCCC1=CC(F)N=C1  -38.7 ± 0.6
CCC1C=CC(C=O)=C1>>CCC1C=CC=C1C=O  -2.2 ± 0.4
C#CO/C(OC)=C(C)/N=C/O>>C#COC(=O)/C(C)=N\C(C)O  -23.8 ± 0.8
C=CC1OC=NC1=O>>C=CC1O/C1=N/C=O  36.4 ± 0.6
CC1=CN=CCC1CO>>CC1=CCC(CO)N=C1  -3.0 ± 0.6
C=C/C(=C\OC)C(C)O>>CC/C=C(\C=O)C(C)O  -20.3 ± 0.4
O=C1C=COC1=C=S>>O=C/C=C1/OC1=C=S  54.0 ± 0.6
C#C/C(C)=C\CF>>C=CC(C)=C=CF  1.8 ± 0.5
CC1=NC(=O)C(=O)C1=C=O>>CC(=C=C=O)/N=C1/OC1=O  65.7 ± 0.7
C=C(CC)OC#CN=N>>C=C(CC)NN=C=C=O  -32.6 ± 0.7
CCc1[nH]nc(C)c1C=O>>C=c1[nH]nc(C)/c1=C/OC  41.7 ± 0.7